Calculated reaction path (electronic energies, gas phase; ±2 kJ/mol)

CC(CC#N)CCF → C=CC(C)CC#N.F (loss of hydrogen fluoride)

18
reactant, positions in Å
C -0.46 -1.75 0.54
C 0.17 -0.40 0.24
C 0.48 -0.26 -1.26
C 1.41 -1.30 -1.72
N 2.14 -2.12 -2.05
C -0.76 0.73 0.70
C -0.19 2.12 0.56
F 1.02 2.21 1.24
H -1.40 -1.86 0.01
H -0.65 -1.85 1.61
H 0.20 -2.57 0.24
H 1.11 -0.31 0.78
H 0.93 0.70 -1.48
H -0.44 -0.34 -1.84
H -1.70 0.68 0.13
H -1.01 0.56 1.75
H -0.87 2.86 0.99
H 0.00 2.39 -0.48

18
transition state, 264 kJ/mol above the reactant
C -0.33 -1.68 0.51
C 0.20 -0.36 -0.01
C 0.24 -0.34 -1.55
C 1.10 -1.39 -2.09
N 1.79 -2.23 -2.49
C -0.64 0.80 0.48
C -0.09 2.07 0.69
F 0.00 1.85 2.58
H -1.36 -1.83 0.18
H -0.32 -1.70 1.59
H 0.26 -2.52 0.14
H 1.22 -0.22 0.35
H 0.61 0.62 -1.91
H -0.76 -0.47 -1.95
H -1.71 0.75 0.28
H -0.50 0.95 1.77
H -0.72 2.94 0.76
H 0.97 2.24 0.60

18
product, 34 kJ/mol relative to the reactant
C -0.22 -1.47 0.51
C 0.25 -0.21 -0.21
C 0.19 -0.39 -1.74
C 1.02 -1.50 -2.19
N 1.69 -2.38 -2.53
C -0.59 0.98 0.16
C -0.10 2.13 0.62
F -0.34 0.64 3.33
H -1.26 -1.68 0.25
H -0.16 -1.35 1.59
H 0.38 -2.33 0.22
H 1.29 -0.01 0.07
H 0.52 0.52 -2.24
H -0.84 -0.58 -2.04
H -1.66 0.86 0.03
H -0.39 1.00 2.48
H -0.76 2.96 0.86
H 0.96 2.28 0.76

Bond lengths, start to saddle to product (Å; atoms in order): C6–H16 1.09, 1.31, 2.32; C7–F8 1.39, 1.91, 3.10; F8–H16 2.66, 1.31, 0.93


NNC(O)NP → NN.O=CNP

14
reactant, positions in Å
N -0.58 -2.07 -0.33
N 0.33 -1.06 0.09
C -0.27 0.18 0.48
O -0.71 0.10 1.81
N 0.71 1.24 0.34
P 1.02 2.00 -1.15
H -1.36 -1.65 -0.84
H -0.97 -2.49 0.50
H 1.01 -0.92 -0.65
H -1.17 0.40 -0.11
H -0.03 -0.39 2.27
H 0.65 1.88 1.11
H 1.51 0.89 -1.87
H -0.26 1.92 -1.77

14
transition state, 155 kJ/mol above the reactant
N -0.28 -2.24 -0.05
N 0.41 -1.11 0.46
C -0.31 0.28 0.49
O -0.65 0.22 1.78
N 0.64 1.31 0.16
P 0.58 2.26 -1.25
H -0.60 -2.03 -0.99
H -1.11 -2.35 0.52
H 1.36 -1.09 0.10
H -1.11 0.25 -0.26
H 0.15 -0.87 1.61
H 0.91 1.80 0.99
H 0.69 1.24 -2.22
H -0.82 2.39 -1.45

14
product, -8 kJ/mol relative to the reactant
N -0.19 -2.49 -0.15
N 0.80 -1.50 0.16
C -0.82 0.93 0.60
O -1.06 0.53 1.72
N 0.08 1.92 0.31
P 0.66 2.34 -1.25
H -1.01 -2.01 -0.48
H -0.46 -3.00 0.68
H 1.70 -1.94 0.06
H -1.32 0.54 -0.30
H 0.70 -1.18 1.12
H 0.58 2.28 1.11
H 0.80 1.05 -1.80
H -0.58 2.59 -1.89

Bond lengths, start to saddle to product (Å; atoms in order): N2–C3 1.44, 1.56, 2.95; O4–H11 0.96, 1.36, 2.53; N2–H11 2.31, 1.21, 1.01


C[C@@](N)(C=N)[C@@]1(O)NO1 → CC(N)(C=N)/C(O)=[NH+]\[O-] (ring opening)

18
reactant, positions in Å
C -1.28 -0.06 -1.15
C -0.29 -0.31 -0.02
N -0.98 -1.06 1.04
C 0.79 -1.24 -0.52
N 2.02 -1.04 -0.29
C 0.27 0.99 0.53
O 1.27 0.85 1.46
N 0.28 2.14 -0.33
O -0.66 1.95 0.86
H -2.06 0.62 -0.80
H -0.79 0.40 -2.00
H -1.74 -1.00 -1.44
H -1.84 -0.60 1.27
H -0.41 -1.07 1.88
H 0.41 -2.10 -1.08
H 2.60 -1.78 -0.69
H 1.91 0.24 1.06
H 0.98 2.76 0.08

18
transition state, 136 kJ/mol above the reactant
C -1.10 -0.05 -1.29
C -0.20 -0.29 -0.09
N -0.98 -0.93 0.97
C 0.83 -1.34 -0.44
N 2.02 -1.31 0.02
C 0.43 1.03 0.36
O 1.60 1.03 0.94
N -0.17 2.19 0.11
O -1.30 1.86 0.98
H -1.87 0.66 -1.02
H -0.54 0.34 -2.14
H -1.56 -1.00 -1.57
H -1.65 -0.23 1.26
H -0.39 -1.10 1.78
H 0.45 -2.16 -1.04
H 2.58 -2.11 -0.24
H 2.01 0.13 0.81
H 0.34 2.99 0.47

18
product, -12 kJ/mol relative to the reactant
C -0.86 -0.03 -1.39
C -0.18 -0.32 -0.04
N -1.19 -0.84 0.89
C 0.80 -1.44 -0.27
N 2.06 -1.30 -0.18
C 0.46 0.97 0.45
O 1.77 1.20 0.47
N -0.31 1.94 0.84
O -1.61 1.94 0.86
H -1.60 0.75 -1.24
H -0.13 0.29 -2.12
H -1.36 -0.93 -1.74
H -1.85 -0.08 1.04
H -0.76 -1.02 1.79
H 0.31 -2.38 -0.51
H 2.56 -2.16 -0.38
H 2.22 0.35 0.25
H 0.17 2.78 1.16

Bond lengths, start to saddle to product (Å; atoms in order): C6–O9 1.37, 2.02, 2.33